Lowest calculated barriers found (gas phase, electronic energies; reactants and products apart; closed-shell steps only; from a machine-learned potential)

C=C/C=C\OC.N=CCC1CO1

| product | barrier (kcal/mol) | reaction energy (kcal/mol) | kind |
|---|---|---|---|
| CO[C@@H]1C=CC[C@H](C[C@@H]2CO2)N1 | 24.5 ± 0.8 | -34.7 ± 0.8 | [4+2] cycloaddition |

C=P(C)(C)C.CC=N

| product | barrier (kcal/mol) | reaction energy (kcal/mol) | kind |
|---|---|---|---|
| C/C=N/P(C)(C)(C)C | 17.3 ± 0.6 | -7.5 ± 0.6 | addition |
| C=CNP(C)(C)(C)C | 17.8 ± 0.6 | -7.9 ± 0.6 | addition |

C=C(F)C1(C)CO1

| product | barrier (kcal/mol) | reaction energy (kcal/mol) | kind |
|---|---|---|---|
| C=C(F)C(C)C=O | 51.6 ± 2.1 | -19.3 ± 0.5 |  |
| C=C(F)C(=C)CO | 60.9 ± 0.5 | -10.2 ± 0.5 |  |
| C/C(F)=C(/C)C=O | 67.5 ± 2.1 | -26.7 ± 0.5 |  |
| C#CC1(C)CO1.F | 76.1 ± 0.5 | 28.6 ± 0.5 | loss of hydrogen fluoride |

COc1ccc(C(C)=N)cc1

| product | barrier (kcal/mol) | reaction energy (kcal/mol) | kind |
|---|---|---|---|
| C.COc1ccc(C#N)cc1 | 101.3 ± 0.8 | 4.9 ± 0.8 | loss of methane |
| CC#N.COc1ccccc1 | 101.7 ± 0.8 | 8.7 ± 0.8 |  |

O=C(/C=C(\[O-])CCl)Cc1ccc(C(F)(F)F)cc1

| product | barrier (kcal/mol) | reaction energy (kcal/mol) | kind |
|---|---|---|---|
| O=C(CCl)[C@@H]1C(=O)CC2=C[C@H]1C(C(F)(F)F)=C[CH-]2 | 78.3 ± 1.3 | 73.5 ± 1.3 | ring closure (ring of 6) |

C/C=N\C(C(C)=N)=C(/C)F

| product | barrier (kcal/mol) | reaction energy (kcal/mol) | kind |
|---|---|---|---|
| C=CN1/C(=C(\C)F)C1(C)N | 50.5 ± 0.7 | 28.9 ± 0.7 |  |
| C=C/N=C(\C(C)=N)C(C)F | 64.1 ± 0.7 | 2.3 ± 0.7 | [1,5] hydrogen shift |

Br.N=CCCCO

| product | barrier (kcal/mol) | reaction energy (kcal/mol) | kind |
|---|---|---|---|
| N=C(Br)CCCO.[H][H] | 63.2 ± 0.5 | 12.2 ± 0.5 |  |

N=CCCCO.NN

| product | barrier (kcal/mol) | reaction energy (kcal/mol) | kind |
|---|---|---|---|
| NNC(N)CCCO | 45.9 ± 0.6 | -16.6 ± 0.6 | addition |